Calculated start, saddle point and product (electronic energies, gas phase; from a machine-learned potential, ±2 kJ/mol)

FC1=CNCC=CC1 → C=C[C@H]1C[C@@]1(F)C=N ([3,3] sigmatropic shift)

Reactant (Å):
F -2.26 0.68 -1.57
C -1.13 0.38 -0.87
C -0.01 0.29 -1.58
N 1.30 0.19 -1.10
C 1.50 0.27 0.35
C 0.80 -0.81 1.13
C -0.53 -0.84 1.23
C -1.41 0.20 0.59
H -0.09 0.38 -2.66
H 1.82 -0.56 -1.53
H 2.57 0.25 0.53
H 1.13 1.25 0.66
H 1.39 -1.59 1.59
H -1.01 -1.64 1.78
H -2.45 -0.11 0.66
H -1.35 1.15 1.12

Transition state (Å), 150 kJ/mol above it:
F -2.44 -0.22 -1.11
C -1.25 0.28 -0.72
C -0.17 0.16 -1.58
N 1.01 0.67 -1.25
C 1.65 -0.01 0.71
C 0.65 -0.91 1.03
C -0.69 -0.55 1.05
C -1.18 0.81 0.66
H -0.32 -0.47 -2.46
H 1.72 0.34 -1.90
H 1.54 1.03 0.95
H 2.66 -0.36 0.57
H 0.88 -1.97 1.05
H -1.45 -1.30 1.21
H -2.15 1.07 1.06
H -0.46 1.61 0.77

Product (Å), at 60 kJ/mol:
F -2.37 -0.40 -1.02
C -1.13 0.01 -0.59
C -0.19 0.16 -1.72
N 0.78 0.98 -1.66
C 1.73 -0.20 1.25
C 0.68 -1.00 1.02
C -0.70 -0.55 0.76
C -1.09 0.90 0.60
H -0.40 -0.49 -2.56
H 1.35 0.92 -2.50
H 1.63 0.87 1.26
H 2.71 -0.61 1.42
H 0.83 -2.07 1.02
H -1.48 -1.17 1.17
H -2.04 1.20 1.01
H -0.31 1.65 0.59

Bond lengths, start to saddle to product (Å; atoms in order): N4–C5 1.46, 2.17, 3.28; C2–C7 2.50, 2.03, 1.52


C=CC(=O)C(O)OCC → C=CC(=O)C=O.CCO (loss of ethanol)

Reactant (Å):
C 1.54 -1.89 0.07
C 2.16 -0.97 -0.68
C 1.53 0.28 -1.13
O 2.17 1.13 -1.73
C 0.05 0.56 -0.85
O -0.38 1.62 -1.62
O -0.01 0.81 0.53
C -1.35 0.96 1.02
C -2.02 -0.37 1.28
H 0.53 -1.75 0.41
H 2.05 -2.80 0.36
H 3.19 -1.10 -1.00
H -0.57 -0.31 -1.11
H 0.40 2.14 -1.82
H -1.25 1.53 1.94
H -1.92 1.57 0.31
H -1.44 -0.95 1.99
H -2.13 -0.95 0.36
H -3.01 -0.21 1.69

Transition state (Å), 225 kJ/mol above it:
C 1.02 -2.18 -0.36
C 1.87 -1.26 -0.83
C 1.53 0.12 -1.24
O 2.40 0.88 -1.60
C 0.07 0.61 -1.21
O -0.19 1.73 -1.82
O 0.01 1.28 0.31
C -1.28 1.18 0.96
C -1.47 -0.17 1.61
H -0.03 -1.98 -0.24
H 1.37 -3.16 -0.07
H 2.93 -1.49 -0.93
H -0.69 -0.18 -1.21
H -0.07 2.09 -0.54
H -1.29 1.97 1.70
H -2.06 1.38 0.22
H -0.62 -0.42 2.24
H -1.59 -0.96 0.87
H -2.37 -0.15 2.22

Product (Å), at 63 kJ/mol:
C 1.50 -2.61 -1.98
C 2.11 -1.50 -1.56
C 1.37 -0.30 -1.12
O 1.93 0.75 -0.89
C -0.15 -0.42 -0.97
O -0.89 0.29 -1.60
O 0.14 0.91 1.31
C -1.02 1.74 1.37
C -2.12 0.93 2.02
H 0.42 -2.70 -2.00
H 2.07 -3.47 -2.32
H 3.19 -1.40 -1.55
H -0.52 -1.19 -0.28
H 0.82 1.37 0.80
H -0.81 2.64 1.95
H -1.31 2.04 0.36
H -1.80 0.58 3.00
H -2.37 0.07 1.40
H -3.01 1.55 2.14

Changing bonds at start, saddle and product (Å; atoms numbered as listed): C5–O7 1.40, 1.66, 2.66; O6–H14 0.97, 1.33, 3.14; O7–H14 2.73, 1.17, 0.96


O=C=CCC(O)[SiH2]S → O=C1CCC(O)[SiH2]S1

Reactant (Å):
O 2.92 -1.65 0.75
C 2.25 -0.71 0.63
C 1.48 0.35 0.49
C 0.85 0.71 -0.84
C -0.68 0.70 -0.79
O -1.16 1.73 0.07
Si -1.41 -0.99 -0.33
S -1.75 -1.07 1.78
H 1.35 0.98 1.35
H 1.19 0.01 -1.61
H 1.18 1.70 -1.13
H -1.04 0.95 -1.80
H -1.38 1.34 0.92
H -2.75 -1.15 -0.92
H -0.52 -2.08 -0.77
H -0.45 -1.11 2.08

Transition state (Å), 122 kJ/mol above it:
O 2.80 -1.22 1.73
C 2.08 -0.47 1.31
C 1.14 0.47 0.86
C 0.89 0.36 -0.67
C -0.61 0.43 -0.92
O -1.05 1.64 -0.28
Si -1.55 -1.13 -0.29
S -0.76 -1.85 1.46
H 1.40 1.46 1.22
H 1.28 -0.57 -1.07
H 1.41 1.19 -1.15
H -0.76 0.52 -2.00
H -1.97 1.54 -0.05
H -2.94 -0.61 -0.21
H -1.50 -2.06 -1.45
H 0.22 0.02 1.39

Product (Å), at -95 kJ/mol:
O 2.03 -1.14 2.31
C 1.19 -0.83 1.51
C 1.14 0.53 0.86
C 0.87 0.54 -0.65
C -0.61 0.41 -0.97
O -1.26 1.53 -0.36
Si -1.32 -1.24 -0.38
S -0.09 -2.07 1.16
H 2.11 0.98 1.08
H 1.43 -0.24 -1.15
H 1.21 1.50 -1.05
H -0.73 0.46 -2.06
H -2.22 1.41 -0.42
H -2.69 -1.01 0.11
H -1.37 -2.23 -1.48
H 0.38 1.11 1.36

Changing bonds at start, saddle and product (Å; atoms numbered as listed): S8–H16 1.34, 2.11, 3.22; C2–S8 4.18, 3.16, 1.81; C3–H16 2.89, 1.15, 1.09